Lowest calculated barriers found (gas phase, no zero-point energy; reactants and products apart; closed-shell steps only)

reaction, barrier, reaction energy (kcal/mol)
C1NC2=C(C2)O1.C=C=C=NSN -> C#C/C(=N/SN)[C@]12C[C@H]1NCO2 | 5 ± 1 | -81 ± 1
C1NC2=C(C2)O1.C=C=C=NSN -> NSN1C#CC[C@]23C[C@]12OCN3 | 11 ± 1 | -42 ± 1
CC(=N)C(=S)S.Clc1nc[nH]n1 -> CC(=N)C(S)(S)n1cnc(Cl)n1 | 56 ± 1 | -4 ± 1
CC(=N)C(=S)S.Clc1nc[nH]n1 -> C/C(=N\C1(Cl)N=CNN1)C(=S)S | 58 ± 1 | 11 ± 1
CC(=N)C(=S)S.Clc1nc[nH]n1 -> CC12NC3(Cl)N=CNN3[S+]1[C-]2S | 66 ± 1 | 63 ± 1
BC[C@H](N)[C@H](C)C1=CN1 -> BC[C@@H]1[NH2+]/C(=C/[NH-])[C@H]1C | 19 ± 1 | -3 ± 1
CC1=CCC(Br)=C1CF -> CC1=C(CF)C(Br)=CC1 | 32 ± 1 | 1 ± 1
CC1=CCC(Br)=C1CF -> CC1=C(CF)C(Br)C=C1 | 34 ± 1 | 0 ± 1
CC1=CCC(Br)=C1CF -> C=C1C(C)=CCC1(F)Br | 66 ± 1 | -2 ± 1
C[C@H]1C(=O)[C@@H]1C(C)(C)C -> C/C=C/C(C)(C)C.[C-]#[O+] | 36 ± 1 | -18 ± 1
C[C@H]1C(=O)[C@@H]1C(C)(C)C -> C=C/C(O)=C\C(C)(C)C | 47 ± 1 | -10 ± 1
C[C@H]1C(=O)[C@@H]1C(C)(C)C -> C=C(C)C.CC1C=C1O | 73 ± 1 | 47 ± 1
C[C@H]1C(=O)[C@@H]1C(C)(C)C -> C/C=C(\C=O)C(C)(C)C | 73 ± 1 | -18 ± 1
CO[C@H](C)[C@@H]1OC1(C)C -> COC(C)C(=O)C(C)C | 60 ± 2 | -19 ± 1
CO[C@H](C)[C@@H]1OC1(C)C -> C=C(C)[C@@H](O)[C@@H](C)OC | 61 ± 1 | -6 ± 1
CO[C@H](C)[C@@H]1OC1(C)C -> CO/C(C)=C/C(C)(C)O | 69 ± 1 | -12 ± 1
BC(=C)N(C)C1(C)COC1 -> CN(C1BC1)C1(C)COC1 | 32 ± 1 | 19 ± 1
BC(=C)N(C)C1(C)COC1 -> BC(=C)N(C)C(=C)C.C=O | 71 ± 1 | 7 ± 1
BC(=C)N(C)C1(C)COC1 -> B/C(CC)=N\C1(C)COC1 | 81 ± 1 | -6 ± 1
CCN=C=CF.Cc1cc(S)co1 -> CC/N=C(/CF)Sc1coc(C)c1 | 26 ± 1 | -42 ± 1
CCN=C=CF.Cc1cc(S)co1 -> CC/N=C\[C@H](F)[C@@H]1OC(C)=CC1=S | 28 ± 1 | -37 ± 1
CCN=C=CF.Cc1cc(S)co1 -> CCN(C#CF)[C@H]1C(S)=CO[C@@H]1C | 56 ± 1 | 21 ± 1
CCCO[C@H](C)[C@H](N)Cl -> CCCO/C(C)=C\N.Cl | 29 ± 1 | 19 ± 1
CCCO[C@H](C)[C@H](N)Cl -> C=CC(N)Cl.CCCO | 72 ± 1 | 20 ± 1
CCCO[C@H](C)[C@H](N)Cl -> CCCO/C(C)=C/N.Cl | 80 ± 1 | 22 ± 1
CC1=NN(C)C(N)=C=C1P -> Cc1nn(C)c(=N)cc1P | 26 ± 1 | -35 ± 1
CC1=NN(C)C(N)=C=C1P -> Cc1nn(C)c(N)cc1=P | 29 ± 1 | -35 ± 1
CC1=NN(C)C(N)=C=C1P -> C/N=C(\N)C#CP.CC#N | 41 ± 1 | -4 ± 1
CCC(N)C(=O)NC(C)C -> CC(C)N=C=O.CCCN | 88 ± 1 | 22 ± 1
CCC(N)C(=O)NC(C)C -> CC=N.CCC(N)C(C)=O | 100 ± 1 | 34 ± 1
CCP(C)CCCO -> C=CCP(C)CC.O | 72 ± 1 | 11 ± 1
CCP(C)CCCO -> C=O.CCP(C)CC | 93 ± 1 | 19 ± 1
CCP(C)CCCO -> C=PCCCO.CC | 98 ± 1 | 29 ± 1
CCP(C)CCCO -> CCP(C)CC(C)O | 101 ± 1 | -3 ± 1